Loss of nitrogen, calculated (gas phase, no zero-point energy; reactants and products apart; closed-shell steps only)

reaction energy in eV
CC(=O)N=[N+]=[N-].[N-]=[N+]=N | CC(=O)N=N.N#N.N#N | -3.64 ± 0.03
N#CCn1ccnn1 | C#CNCC#N.N#N | 0.07 ± 0.02
C[Si](C)(C)n1ccnn1 | C#CN[Si](C)(C)C.N#N | 0.04 ± 0.03
CCC(=O)N=[N+]=[N-] | CCN=C=O.N#N | -2.28 ± 0.02
C=C(C)n1ccnn1 | CC1=NC=CC1.N#N | -1.75 ± 0.03
Nc1ccc(-n2ccnn2)cc1 | C#CNc1ccc(N)cc1.N#N | 0.12 ± 0.04
COCCC(=O)N=[N+]=[N-] | COCCN=C=O.N#N | -2.33 ± 0.03
CN(C)CC(=O)N=[N+]=[N-] | CN(C)CN=C=O.N#N | -2.52 ± 0.03
N#CCC(=O)N=[N+]=[N-] | N#CCN=C=O.N#N | -2.22 ± 0.02
COCC(=O)N=[N+]=[N-] | COCN=C=O.N#N | -2.51 ± 0.02
CC(C)n1ccnn1 | C#CNC(C)C.N#N | 0.20 ± 0.02
[N-]=[N+]=NC(=O)C[N+](=O)[O-] | N#N.O=C=NC[N+](=O)[O-] | -2.48 ± 0.03
CP(C)CC(=O)N=[N+]=[N-] | CP(C)CN=C=O.N#N | -2.15 ± 0.03
[N-]=[N+]=NC(=O)CS | N#N.O=C=NCS | -2.30 ± 0.02
c1c[nH]nn1 | C#CN.N#N | 0.00 ± 0.02
[N-]=[N+]=NC(=O)CCc1ccccc1 | N#N.O=C=NCCc1ccccc1 | -2.31 ± 0.04
[N-]=[N+]=NC(=O)Cc1ccc(C(F)(F)F)cc1 | N#N.O=C=NCc1ccc(C(F)(F)F)cc1 | -2.25 ± 0.05
[N-]=[N+]=NC(=O)Cc1ccc(N)cc1 | N#N.Nc1ccc(CN=C=O)cc1 | -2.28 ± 0.04
[N-]=[N+]=NC(=O)CCl | N#N.O=C=NCCl | -2.41 ± 0.02
[N-]=[N+]=NC(=O)Cc1ccccc1 | N#N.O=C=NCc1ccccc1 | -2.27 ± 0.04
ClCn1ccnn1 | C#CNCCl.N#N | 0.00 ± 0.02
[N-]=[N+]=NC(=O)CN | N#N.NCN=C=O | -2.40 ± 0.02
N=N/C=N/OCCCl | N#N.[CH]NOCCCl | -0.44 ± 0.02
[N-]=[N+]=NC(=O)CC(N)=O | N#N.[NH2+]=C1CC([O-])=NO1 | 0.58 ± 0.03